Calculated reactions, lowest barriers found (electronic energies, gas phase; products apart; closed-shell steps only; machine-learned potential, ±3 kJ/mol)

Start: CP(C)C1CC(=O)OC1=O

| product | barrier (kJ/mol) | reaction energy (kJ/mol) |
|---|---|---|
| C=PC.O=C1CC=C(O)O1 | 239 | 226 |
| CP(C)OC1=CCC(=O)O1 | 268 | 66 |
| CP(C)C(C=C=O)C(=O)O | 276 | 110 |
| CP(C)C(=C=O)CC(=O)O | 279 | 86 |
| CP(C)OC(=O)CC=C=O | 281 | 85 |
| CP(C)C1=C(O)OC(=O)C1 | 334 | 88 |
| CP(C)C1C=C(O)OC1=O | 347 | 88 |